Calculated reactions, lowest barriers found (gas phase, electronic energies; reactants and products apart; closed-shell steps only; machine-learned potential)

COC1NCCC1=O
→ C=O.OC1=CNCC1: barrier 55.7 ± 0.6 kcal/mol, energy change 27.5 ± 0.6 kcal/mol
→ CO.O=C1C=NCC1: barrier 59.8 ± 0.6 kcal/mol, energy change 12.0 ± 0.6 kcal/mol
→ C=NC(OC)C(=C)O: barrier 65.7 ± 0.6 kcal/mol, energy change 24.3 ± 0.6 kcal/mol
→ C=NC(OC)C(C)=O: barrier 72.0 ± 0.6 kcal/mol, energy change 14.6 ± 0.6 kcal/mol
→ COC1NCC=C1O: barrier 77.9 ± 0.6 kcal/mol, energy change 10.1 ± 0.6 kcal/mol
→ CO[C@H]1N2CC[C@@]12O: barrier 84.0 ± 0.6 kcal/mol, energy change 41.3 ± 0.6 kcal/mol
→ COC1=C(O)CCN1: barrier 87.7 ± 0.6 kcal/mol, energy change 14.3 ± 0.6 kcal/mol
→ CO/C=N\CCC=O: barrier 90.8 ± 2.1 kcal/mol, energy change 11.7 ± 0.6 kcal/mol
CSC1CC1.O[C@]12C[C@H]1CN2
→ CC1CNC1=O.CSC1CC1: barrier 51.1 ± 0.8 kcal/mol, energy change -41.4 ± 0.8 kcal/mol